Computed reactions, easiest found (gas phase, no zero-point energy; products apart; closed-shell steps only)

CS(=O)COCC=O
1. CS(=O)CO/C=C\O; barrier 176 ± 2 kJ/mol, ΔE 8 ± 2 kJ/mol
2. C[S+]1[CH-]OCC(O)O1; barrier 192 ± 2 kJ/mol, ΔE 157 ± 2 kJ/mol
3. [CH2-][S+](O)COCC=O; barrier 212 ± 3 kJ/mol, ΔE 120 ± 2 kJ/mol  ([1,3] hydrogen shift)
4. C[S+](O)[CH-]OCC=O; barrier 219 ± 2 kJ/mol, ΔE 124 ± 2 kJ/mol  ([1,3] hydrogen shift)
5. CS(=O)CO/C=C/O; barrier 310 ± 2 kJ/mol, ΔE 53 ± 2 kJ/mol  ([1,3] hydrogen shift)
6. O=CC=O.[CH2-][S+](C)O; barrier 327 ± 2 kJ/mol, ΔE 143 ± 2 kJ/mol

CCCOCC1CCC1
1. C=C(CC)COCCC; barrier 330 ± 9 kJ/mol, ΔE -22 ± 2 kJ/mol
2. C=CCCCOCCC; barrier 341 ± 8 kJ/mol, ΔE -6 ± 2 kJ/mol
3. C=C.COCC1CCC1; barrier 375 ± 2 kJ/mol, ΔE 120 ± 2 kJ/mol  (loss of ethylene)

CC(=O)CCOCCC(=O)O
1. C/C(O)=C/COCCC(=O)O; barrier 295 ± 2 kJ/mol, ΔE 36 ± 2 kJ/mol  ([1,3] hydrogen shift)
2. C=COCCC(O)OC(C)=O; barrier 301 ± 2 kJ/mol, ΔE 53 ± 2 kJ/mol
3. CC(=O)CCOCC=C=O.O; barrier 310 ± 2 kJ/mol, ΔE 157 ± 2 kJ/mol  (loss of water)
4. CCOCCC(C)=O.O=C=O; barrier 325 ± 2 kJ/mol, ΔE -23 ± 2 kJ/mol  (loss of carbon dioxide)

CC#CCOCC(C)=O
1. C=C=CC.CC(=O)C=O; barrier 185 ± 2 kJ/mol, ΔE 33 ± 2 kJ/mol
2. CC1=C2COCC2(C)O1; barrier 261 ± 2 kJ/mol, ΔE 16 ± 2 kJ/mol
3. C=C=C(C)C(C)=O.C=O; barrier 278 ± 9 kJ/mol, ΔE 21 ± 2 kJ/mol  (loss of formaldehyde)
4. C=C=C=C.CC(=O)CO; barrier 317 ± 2 kJ/mol, ΔE 92 ± 2 kJ/mol

CCCOC[Si](C)(C)C
1. COCCC[Si](C)(C)C; barrier 391 ± 3 kJ/mol, ΔE -3 ± 3 kJ/mol
2. C.C=[Si](C)COCCC; barrier 401 ± 3 kJ/mol, ΔE 220 ± 3 kJ/mol  (loss of methane)

COCCOCC1CO1
1. COCCOCC(C)=O; barrier 259 ± 9 kJ/mol, ΔE -119 ± 2 kJ/mol
2. COCCO/C=C/CO; barrier 266 ± 2 kJ/mol, ΔE -60 ± 2 kJ/mol
3. COCCO/C=C\CO; barrier 276 ± 2 kJ/mol, ΔE -57 ± 2 kJ/mol

c1cc(COCC2CCC2)ccn1
1. C=CCCCOCc1ccncc1; barrier 326 ± 9 kJ/mol, ΔE -10 ± 4 kJ/mol

CCCOCC(=O)O
1. C=C(O)O.CCC=O; barrier 293 ± 1 kJ/mol, ΔE 109 ± 1 kJ/mol
2. C=CC.O=C(O)CO; barrier 308 ± 1 kJ/mol, ΔE 56 ± 1 kJ/mol  (loss of propene)
3. CCCOC(=O)CO; barrier 316 ± 1 kJ/mol, ΔE -11 ± 1 kJ/mol
4. CCCOC.O=C=O; barrier 332 ± 1 kJ/mol, ΔE -23 ± 1 kJ/mol  (loss of carbon dioxide)
5. CCCOC=C=O.O; barrier 335 ± 1 kJ/mol, ΔE 190 ± 1 kJ/mol  (loss of water)
6. CC1COCC1=O.O; barrier 337 ± 1 kJ/mol, ΔE 56 ± 1 kJ/mol  (loss of water)
7. CC[C@H]1OC[C@@H](O)O1; barrier 342 ± 2 kJ/mol, ΔE 35 ± 1 kJ/mol
8. CC1COCC1(O)O; barrier 342 ± 2 kJ/mol, ΔE 28 ± 1 kJ/mol
9. CCC.O=CC(=O)O; barrier 367 ± 1 kJ/mol, ΔE 37 ± 1 kJ/mol